Isomers, calculated energies in kcal/mol (gas phase, no zero-point energy; best shapes found; machine-learned potential, ±0.6 kcal/mol)

| isomer | energy |
|---|---|
| O=C(O)Cc1cccnc1F | 0.0 |
| O=C1CC2=CC=CNC2(F)O1 | 14.3 |
| O=C(O)[C@@H]1[C@@H]2C=CN=C(F)[C@@H]21 | 34.4 |

| isomer | energy |
|---|---|
| CCC(Cl)(C=C=O)CC | 0.0 |
| CCC(=C=C(O)Cl)CC | 24.0 |
| CC[C@@]1(Cl)/C(=C/O)[C@H]1C | 25.1 |
| CCC(Cl)(C#CO)CC | 30.8 |
| CC[C@@]12CC[C@@H](O)[C-]1[Cl+]2 | 59.8 |